Calculated reactions, lowest barriers found (electronic energies, gas phase; relative to the pair in contact; products in contact; from a machine-learned potential)

From C=C/C=C/Cl.C[O-]
  C=[C-]/C=C/Cl.CO   barrier 11.2 ± 0.5 kcal/mol, reaction energy +10.7 ± 0.5 kcal/mol
  CO.[CH-]=C/C=C/Cl   barrier 13.5 ± 0.5 kcal/mol, reaction energy +13.0 ± 0.5 kcal/mol
  C=C/C=C\OC.[Cl-]   barrier 25.1 ± 0.5 kcal/mol, reaction energy -47.6 ± 0.5 kcal/mol

From C=C/C=C\C(=O)OC.C[O-]
  C=C/[C-]=C\C(=O)OC.CO   barrier 3.0 ± 0.4 kcal/mol, reaction energy -1.7 ± 0.5 kcal/mol

From C=C/C=C/CCl.C[O-]
  C=C[CH-]/C=C\Cl.CO   barrier 0.4 ± 0.6 kcal/mol, reaction energy -10.1 ± 0.6 kcal/mol
  C=C=CC=C.CO.[Cl-]   barrier 2.0 ± 0.6 kcal/mol, reaction energy -30.0 ± 0.6 kcal/mol
  C=C/C=C/COC.[Cl-]   barrier 5.2 ± 0.6 kcal/mol, reaction energy -45.6 ± 0.6 kcal/mol
  CO.[CH-]=C/C=C/CCl   barrier 12.5 ± 0.6 kcal/mol, reaction energy +12.2 ± 0.6 kcal/mol

From C=C/C=C/CC(C)=O.C[O-]
  [CH2-]/C=C/C(CC(C)=O)OC   barrier 8.8 ± 0.4 kcal/mol, reaction energy +1.3 ± 0.4 kcal/mol
  CO.[CH-]=C/C=C/CC(C)=O   barrier 20.6 ± 0.5 kcal/mol, reaction energy +19.5 ± 0.5 kcal/mol

From C=C/C=C/C=C.C=[O+]C
  C=CC(/C=C\C)/C=[O+]/C   barrier 10.1 ± 0.4 kcal/mol, reaction energy -23.9 ± 0.4 kcal/mol

From C=C/C=C\C(N)=O.C=[O+]C
  COC[O+]1CC=CC=C1N   barrier 32.5 ± 0.8 kcal/mol, reaction energy +0.9 ± 0.7 kcal/mol
  [CH2+]/C=C\CC(=N)OCOC   barrier 79.2 ± 0.7 kcal/mol, reaction energy +20.1 ± 0.7 kcal/mol